Loss of acetaldehyde: 6 computed examples (gas phase, no zero-point energy; products apart; closed-shell steps only)

(barrier, reaction energy; kcal/mol)
C=CC(=C)[C@H](C)[C@@H](C)O → C=C/C(C)=C/C.CC=O: 42.9 ± 0.4, 12.0 ± 0.4
C=C(CC)OCCOCC → C=C(CC)OCC.CC=O: 87.9 ± 2.0, 0.6 ± 0.4
CC(=O)CC1CC=CCC1 → C=C1CC=CCC1.CC=O: 74.5 ± 0.4, 29.1 ± 0.4
CC(O)OC(=O)/N=C\Cl → CC=O.O=C=NC(O)Cl: 50.2 ± 0.7, 16.8 ± 0.6
CCOC1CC=C1F → CC=O.FC1=CCC1: 50.8 ± 0.6, 4.3 ± 0.6
C=CO[C@]1(C)CCO[C@H]1N → C=C1CCOC1N.CC=O: 46.9 ± 0.8, 8.0 ± 0.7